Computed reactant, transition state and product (gas phase, no zero-point energy; from a machine-learned potential, ±0.6 kcal/mol)

N/C=C1/CCOCP1 → C=P/C(=C\N)CCO

18
reactant, positions in Å
N 0.756 0.653 -2.881
C -0.217 0.190 -2.005
C -0.101 0.097 -0.670
C -1.184 -0.508 0.189
C -0.584 -1.283 1.351
O 0.025 -0.450 2.335
C 0.636 0.744 1.871
P 1.379 0.713 0.181
H 0.399 1.062 -3.727
H 1.472 1.223 -2.453
H -1.109 -0.185 -2.495
H -1.844 0.265 0.596
H -1.806 -1.181 -0.404
H 0.153 -1.994 0.968
H -1.350 -1.841 1.885
H 1.414 0.992 2.592
H -0.087 1.567 1.871
H 2.082 -0.507 0.337

18
transition state, 52 kcal/mol above the reactant
N 0.638 -0.377 -2.986
C 0.293 -0.940 -1.751
C 0.289 -0.273 -0.585
C -0.172 -0.950 0.678
C -1.208 -0.133 1.445
O -0.884 1.304 1.481
C 0.639 1.553 1.346
P 0.760 1.498 -0.488
H 1.055 -1.035 -3.625
H 1.211 0.451 -2.900
H -0.055 -1.965 -1.805
H -0.626 -1.918 0.456
H 0.676 -1.151 1.335
H -2.184 -0.173 0.967
H -1.299 -0.448 2.482
H 1.116 0.805 1.973
H 0.787 2.547 1.752
H -0.926 1.645 0.401

18
product, 4 kcal/mol relative to the reactant
N 0.283 -0.273 -2.892
C 0.112 -0.785 -1.628
C 0.410 -0.195 -0.443
C -0.021 -0.894 0.825
C -1.418 -0.502 1.291
O -1.523 0.855 1.682
C 1.444 1.899 1.052
P 1.345 1.334 -0.510
H 0.406 -0.943 -3.629
H 0.863 0.547 -2.981
H -0.372 -1.757 -1.621
H -0.026 -1.974 0.650
H 0.690 -0.708 1.630
H -2.140 -0.731 0.499
H -1.689 -1.083 2.172
H 0.984 1.445 1.920
H 2.008 2.808 1.218
H -1.245 1.399 0.941

Bond lengths, start to saddle to product (Å; atoms in order): O6–C7 1.42, 1.55, 3.21; P8–H18 1.42, 1.91, 2.97; O6–H18 2.87, 1.13, 0.96


CC1=NCC(F)=C1C → CC1=C(C)C(F)C=N1 ([1,5] hydrogen shift)

16
reactant, positions in Å
C -0.557 -1.157 1.635
C -0.380 0.030 0.755
N -0.769 1.212 1.102
C -0.441 2.105 -0.002
C 0.190 1.221 -1.020
F 0.627 1.683 -2.191
C 0.242 -0.041 -0.582
C 0.795 -1.252 -1.249
H -1.011 -0.851 2.574
H -1.193 -1.900 1.152
H 0.403 -1.634 1.836
H -1.346 2.589 -0.372
H 0.237 2.889 0.341
H 1.217 -0.995 -2.219
H 1.580 -1.707 -0.645
H 0.022 -2.006 -1.403

16
transition state, 37 kcal/mol above the reactant
C -0.520 -1.124 1.691
C -0.246 0.040 0.799
N -0.523 1.302 1.213
C -0.197 2.120 0.197
C 0.270 1.309 -0.926
F 0.830 1.785 -2.041
C 0.241 -0.031 -0.507
C 0.603 -1.237 -1.307
H -0.883 -0.768 2.650
H -1.270 -1.786 1.257
H 0.384 -1.713 1.850
H -0.959 1.756 -0.855
H -0.217 3.197 0.238
H 1.014 -0.949 -2.273
H 1.352 -1.836 -0.790
H -0.262 -1.875 -1.486

16
product, 8 kcal/mol relative to the reactant
C 0.080 -1.052 1.870
C 0.015 0.008 0.833
N 0.000 1.382 1.301
C -0.057 2.121 0.259
C -0.167 1.328 -1.018
F 0.785 1.678 -1.961
C -0.034 -0.076 -0.505
C -0.023 -1.260 -1.405
H -0.812 -1.021 2.496
H 0.165 -2.042 1.430
H 0.936 -0.878 2.522
H -1.150 1.489 -1.475
H -0.066 3.202 0.311
H 0.805 -1.191 -2.113
H 0.080 -2.186 -0.846
H -0.943 -1.315 -1.989

Changing bonds at start, saddle and product (Å; atoms numbered as listed): C4–H12 1.09, 1.35, 2.15; C5–H12 2.16, 1.31, 1.10